Computed reactant, transition state and product (gas phase, no zero-point energy; from a machine-learned potential, ±2 kJ/mol)

O=C(CO)C1=NC1 → C=O.O=C=C1CN1 (loss of formaldehyde)

12
reactant, positions in Å
O -2.045 -0.769 -0.059
C -1.025 -0.134 -0.165
C -0.940 1.233 -0.818
O 0.207 1.386 -1.619
C 0.251 -0.631 0.415
N 1.404 -0.167 0.620
C 1.070 -1.592 1.118
H -1.813 1.351 -1.454
H -0.989 1.983 -0.021
H 0.983 1.366 -1.053
H 0.981 -1.706 2.188
H 1.544 -2.396 0.575

12
transition state, 177 kJ/mol above the reactant
O -2.334 0.554 0.839
C -1.214 0.291 0.587
C -0.599 0.779 -1.144
O 0.671 0.945 -1.242
C -0.038 -0.264 1.142
N 1.233 0.113 0.945
C 0.873 -1.281 0.591
H -1.055 -0.053 -1.692
H -1.224 1.676 -1.085
H 1.256 0.717 -0.001
H 1.233 -2.052 1.254
H 0.822 -1.496 -0.468

12
product, 111 kJ/mol relative to the reactant
O -2.509 0.275 1.808
C -1.427 0.058 1.439
C -0.349 0.786 -1.833
O 0.857 0.737 -1.909
C -0.293 -0.135 0.817
N 1.088 0.248 1.066
C 0.771 -1.130 0.656
H -0.981 -0.057 -2.144
H -0.868 1.684 -1.473
H 1.408 0.749 0.236
H 0.915 -1.873 1.424
H 1.016 -1.417 -0.359

Bond lengths, start to saddle to product (Å; atoms in order): C2–C3 1.52, 1.90, 3.52; O4–H10 0.96, 1.39, 2.22; N6–H10 2.31, 1.12, 1.02


C=C(CCO)C(C#CC)SC → C=C1CCOC(C)=CC1SC

25
reactant, positions in Å
C -0.583 0.861 2.084
C -0.240 0.116 1.029
C 0.969 -0.790 1.050
C 2.294 -0.036 1.107
O 2.636 0.597 -0.111
C -1.095 0.154 -0.214
C -0.324 0.488 -1.408
C 0.345 0.748 -2.377
C 1.169 1.059 -3.541
S -1.905 -1.459 -0.520
C -2.980 -1.501 0.922
H -0.003 0.839 2.997
H -1.444 1.515 2.058
H 0.965 -1.443 0.176
H 0.909 -1.433 1.930
H 2.258 0.695 1.921
H 3.100 -0.737 1.321
H 1.829 0.924 -0.519
H -1.889 0.890 -0.081
H 1.441 0.147 -4.067
H 0.633 1.709 -4.229
H 2.086 1.560 -3.235
H -3.520 -2.444 0.879
H -2.402 -1.459 1.843
H -3.695 -0.681 0.895

25
transition state, 329 kJ/mol above the reactant
C -0.630 0.749 2.220
C -0.285 0.108 1.099
C 0.933 -0.766 1.005
C 2.223 0.002 0.689
O 2.394 0.363 -0.649
C -1.130 0.288 -0.136
C -0.418 0.755 -1.328
C 0.855 0.858 -1.668
C 1.535 0.847 -2.997
S -1.874 -1.301 -0.696
C -3.077 -1.480 0.632
H -0.048 0.645 3.127
H -1.494 1.398 2.255
H 0.792 -1.539 0.248
H 1.071 -1.266 1.964
H 2.285 0.871 1.357
H 3.068 -0.653 0.930
H 1.199 1.612 -0.902
H -1.979 0.944 0.071
H 1.634 -0.183 -3.336
H 0.943 1.401 -3.722
H 2.527 1.275 -2.912
H -3.549 -2.450 0.489
H -2.583 -1.457 1.600
H -3.834 -0.701 0.576

25
product, -110 kJ/mol relative to the reactant
C -0.563 0.436 2.442
C -0.180 -0.020 1.247
C 0.953 -0.984 1.094
C 2.154 -0.333 0.424
O 2.081 -0.276 -0.992
C -0.877 0.436 0.003
C -0.040 0.914 -1.148
C 1.178 0.556 -1.584
C 1.720 1.019 -2.899
S -1.910 -0.924 -0.682
C -3.116 -1.093 0.643
H -0.083 0.099 3.351
H -1.362 1.160 2.539
H 0.649 -1.850 0.504
H 1.262 -1.337 2.078
H 2.299 0.678 0.815
H 3.050 -0.918 0.618
H -0.572 1.574 -1.819
H -1.575 1.232 0.271
H 1.973 0.151 -3.507
H 0.996 1.627 -3.434
H 2.636 1.591 -2.750
H -3.816 -1.867 0.334
H -2.637 -1.390 1.573
H -3.661 -0.162 0.790

Bond lengths, start to saddle to product (Å; atoms in order): O5–H18 0.96, 1.75, 3.34; O5–C8 3.23, 1.91, 1.36; C7–H18 2.37, 1.88, 1.08


OC(Cl)C1=CPCC1 → Cl.O=CC1=CPCC1 (loss of hydrogen chloride)

16
reactant, positions in Å
O 2.158 -1.003 -0.727
C 1.836 0.087 0.062
Cl 2.319 -0.236 1.794
C 0.368 0.316 -0.001
C -0.176 1.507 -0.278
P -2.001 1.493 -0.263
C -1.961 -0.215 0.467
C -0.589 -0.830 0.177
H 3.106 -1.149 -0.677
H 2.398 0.980 -0.202
H 0.412 2.393 -0.476
H -2.169 1.126 -1.624
H -2.094 -0.088 1.542
H -2.788 -0.820 0.102
H -0.604 -1.415 -0.746
H -0.264 -1.500 0.974

16
transition state, 117 kJ/mol above the reactant
O 2.193 -1.105 -0.214
C 1.707 0.081 -0.129
Cl 3.361 0.233 1.874
C 0.288 0.247 -0.143
C -0.248 1.477 -0.292
P -2.069 1.488 -0.207
C -2.041 -0.296 0.312
C -0.680 -0.901 -0.054
H 3.088 -1.016 0.231
H 2.365 0.936 -0.178
H 0.361 2.365 -0.402
H -2.252 1.315 -1.604
H -2.171 -0.294 1.394
H -2.879 -0.841 -0.117
H -0.719 -1.406 -1.022
H -0.350 -1.638 0.678

16
product, 3 kJ/mol relative to the reactant
O 2.054 -0.983 0.374
C 1.526 0.110 0.263
Cl 5.025 -0.241 0.833
C 0.094 0.284 0.029
C -0.441 1.497 -0.195
P -2.249 1.455 -0.452
C -2.260 -0.322 0.090
C -0.844 -0.886 -0.070
H 3.837 -0.735 0.652
H 2.128 1.031 0.333
H 0.148 2.406 -0.197
H -2.182 1.240 -1.852
H -2.542 -0.316 1.143
H -3.014 -0.893 -0.448
H -0.715 -1.352 -1.051
H -0.613 -1.648 0.673

Bond lengths, start to saddle to product (Å; atoms in order): O1–H9 0.96, 1.00, 1.82; C2–Cl3 1.83, 2.60, 3.56; Cl3–H9 2.75, 2.08, 1.30